Computed reactions, easiest found (electronic energies, gas phase; relative to the pair in contact; products in contact; machine-learned potential)

**C=[N+]([O-])[O-].CSc1ccccn1**

| product | reaction energy (kJ/mol) | barrier (kJ/mol) | kind |
|---|---|---|---|
| CSC1=CC(C[N+](=O)[O-])C=C[N-]1 | 35 ± 4 | 65 ± 4 | addition |
| CC[N+](=O)[O-].[S-]c1ccccn1 | -99 ± 4 | 122 ± 4 | substitution at carbon |
| C/[S+]=C1/C=CC(CN([O-])[O-])C=N1 | 69 ± 4 | 122 ± 4 | addition |

---

**O.[O-][N+]([O-])=CBr**

| product | reaction energy (kJ/mol) | barrier (kJ/mol) | kind |
|---|---|---|---|
| O=N[O-].OCBr | -97 ± 2 | 166 ± 2 |  |